Calculated reactions and barriers (gas phase, no zero-point energy; reactants and products apart; closed-shell steps only; machine-learned potential)

reactant: CCC(C=[NH:2])=[CH2:1]
product: CCC1=C[NH:2][CH2:1]1
bonds: formed C1-N2
reaction energy: 21.9 ± 0.4 kcal/mol
barrier: 52.5 ± 0.4 kcal/mol

reactant: N=C[C:2](C[CH3:3])=[CH2:1]
product: N=C[C:2]1([CH3:1])C[CH2:3]1
bonds: broken C3-H4; formed C1-H4, C2-C3
reaction energy: 7.0 ± 0.4 kcal/mol
barrier: 78.9 ± 2.0 kcal/mol

reactant: C=[C:1](CC)[CH:2]=N
product: C=[CH:1]CC.[NH+]#[C-:2]
bonds: broken C1-C2, C2-H3; formed C1-H3
reaction energy: 29.6 ± 0.4 kcal/mol
barrier: 95.5 ± 0.4 kcal/mol

reactant: C=C(C[CH3:3])[CH:1]=[NH:2]
product: C=C1C[CH2:3][CH:1]1[NH2:2]
bonds: broken C3-H4; formed C1-C3, N2-H4
reaction energy: 13.6 ± 0.4 kcal/mol
barrier: 102.2 ± 0.4 kcal/mol

reactant: C=[C:1](CC)[CH:2]=[NH:3]
product: C=[CH:1]CC.[CH:2]#[N:3]
bonds: broken C1-C2, N3-H4; formed C1-H4
reaction energy: 14.4 ± 0.4 kcal/mol
barrier: 105.8 ± 2.0 kcal/mol

---

reactant: COC[P:3]1[CH2:4][O:5]1.C[NH:2]C(NO)[BH2:1]
product: COC[P:3]1(=[O:5])[NH+:2](C)C(NO)[BH2-:1][CH2:4]1
bonds: broken C4-O5; formed B1-C4, N2-P3
reaction energy: -79.9 ± 0.8 kcal/mol
barrier: 44.0 ± 2.2 kcal/mol

---

reactant: C1CC2=NC(=[CH2:1])[CH:2](C1)[S:3]2
product: C1CC(=[S:3])N=C2[CH2:1][CH:2]2C1
bonds: broken C2-S3; formed C1-C2
reaction energy: 3.2 ± 0.6 kcal/mol
barrier: 37.4 ± 2.1 kcal/mol

reactant: C=C1N=[C:1]2[CH2:2]CCC1[S:3]2
product: C=C1N=[C:1]=[CH:2]CCC1[SH:3]
bonds: broken C1-S3, C2-H4; formed S3-H4
reaction energy: 11.7 ± 0.6 kcal/mol
barrier: 44.8 ± 0.7 kcal/mol

reactant: C1C2S[C:2](=NC2=[CH2:1])C[CH2:3]1
product: C1[C@H]2S[C@:2]3(C[C@@H:3]13)N=C2[CH3:1]
bonds: broken C3-H4; formed C1-H4, C2-C3
reaction energy: 16.7 ± 0.6 kcal/mol
barrier: 76.2 ± 0.6 kcal/mol

reactant: C1C[C:2]2=NC(=[CH2:1])[CH:3](C1)S2
product: C1C[C@@:2]23N=C([CH3:1])[C@:3]2(C1)S3
bonds: broken C3-H4; formed C1-H4, C2-C3
reaction energy: 9.0 ± 0.6 kcal/mol
barrier: 83.1 ± 0.7 kcal/mol

reactant: C=C1C2CC[CH2:3][C:2](=[N:1]1)S2
product: C=C1[C@@H]2CC[C@@H:3]3[N:1]1[C@@H:2]3S2
bonds: broken C3-H4; formed N1-C3, C2-H4
reaction energy: -11.8 ± 0.6 kcal/mol
barrier: 86.0 ± 2.1 kcal/mol

---

reactant: OCC(=[CH2:1])[CH:2]1C[N:3]1C#[N:4]
product: OCC1=[CH:2]C[N:3]=C=[N:4][CH2:1]1
bonds: broken C2-N3; formed C1-N4
reaction energy: -2.0 ± 0.7 kcal/mol
barrier: 22.7 ± 0.6 kcal/mol

reactant: N#C[N:4]1[CH:2](C(CO)=[CH2:1])[CH2:3]1
product: N#C/[N:4]=[CH:3]\[CH:2]=C(\CO)[CH3:1]
bonds: broken C2-N4, C3-H5; formed C1-H5
reaction energy: -21.1 ± 0.6 kcal/mol
barrier: 48.9 ± 2.1 kcal/mol

reactant: C=[C:1]([CH2:2][OH:3])[CH:4]1C[N:5]1C#[N:6]
product: C=[C:1]=[CH:4]C[N:5]=C=[NH:6].[CH2:2]=[O:3]
bonds: broken C1-C2, O3-H7, C4-N5; formed N6-H7
reaction energy: 24.9 ± 0.6 kcal/mol
barrier: 59.6 ± 0.6 kcal/mol

reactant: O[CH2:2]C(C1CN1[C:3]#[N:4])=[CH2:1]
product: O/[CH:2]=C1/C2CN2[C:3](=[NH:4])[CH2:1]1
bonds: broken C2-H5; formed C1-C3, N4-H5
reaction energy: -12.5 ± 0.6 kcal/mol
barrier: 87.7 ± 0.7 kcal/mol

---

reactant: Cl[C:1]#CC1=[N:2]OO1.O=N[CH:4]=[O:3]
product: O=N[CH:4]1[N:2]2OOC2=C=[C:1](Cl)[O:3]1
bonds: formed C1-O3, N2-C4
reaction energy: 10.7 ± 2.1 kcal/mol
barrier: 30.3 ± 2.2 kcal/mol

---

reactant: CC1CP1[CH:5]=[CH2:4].O[B:1]1O[CH2:2]C1=[S:3]
product: C[C@@H]1CP1[C@@H:5](/[S+:3]=C1/[B-:1]2(O)O[CH:2]12)[CH3:4]
bonds: broken C2-H6; formed B1-C2, S3-C5, H6-C4
reaction energy: -14.4 ± 0.8 kcal/mol
barrier: 36.6 ± 2.2 kcal/mol

reactant: C=C[P:3]1C[CH:4]1C.O[B:1]1OC[C:2]1=S
product: C=C[P:3]1C[CH:4](C)[B:1](O)OC[C:2]1=S
bonds: broken B1-C2, P3-C4; formed B1-C4, C2-P3
reaction energy: -46.8 ± 0.8 kcal/mol
barrier: 39.9 ± 0.9 kcal/mol

reactant: CC1CP1[CH:3]=[CH2:2].S=C1COB1[OH:1]
product: CC1CP1[CH2:3][CH2:2][O:1]B1OCC1=S
bonds: broken O1-H4; formed O1-C2, H4-C3
reaction energy: -14.2 ± 0.8 kcal/mol
barrier: 54.4 ± 0.8 kcal/mol